Computed reactions, easiest found (electronic energies, gas phase; products apart; ±0.8 kcal/mol)

# NC/C=C(\O)CC1CCC1
1. C=CC(=O)CC1CCC1.N; activation energy 27.6 kcal/mol, energy change 8.2 kcal/mol
2. NCCC(=O)CC1CCC1; activation energy 66.1 kcal/mol, energy change -6.4 kcal/mol
3. C1=CCC1.C=C(O)CCN; activation energy 68.3 kcal/mol, energy change 32.9 kcal/mol
4. CCC/C=C/C(O)=C/CN; activation energy 99.7 kcal/mol, energy change -8.5 kcal/mol


# C[Si](C)(C)/C=C(\O)CCC#N
1. C.C[Si](C)=CC(=O)CCC#N; activation energy 45.6 kcal/mol, energy change 32.1 kcal/mol
2. C[Si](C)(C)C1C(=N)CCC1=O; activation energy 65.0 kcal/mol, energy change -11.7 kcal/mol
3. C[Si](C)(C)C=C=CCC#N.O; activation energy 86.1 kcal/mol, energy change 28.9 kcal/mol
4. CCC#N.C[Si](C)(C)C=C=O; activation energy 89.5 kcal/mol, energy change 10.0 kcal/mol
5. [C-]#[N+]C(C)/C(O)=C/[Si](C)(C)C; activation energy 101.8 kcal/mol, energy change 23.3 kcal/mol